Calculated reaction path (electronic energies, gas phase; ±0.6 kcal/mol)

C[Si](C)(C)c1ccco1.[N-]=[N+]=[N-] → C[Si](C)(C)C1=C[C@H]2[N-]N=N[C@H]2O1 ([3+2] cycloaddition)

24
reactant, positions in Å
C 0.41 -2.36 -0.64
C 0.42 -1.02 -1.12
C 0.02 -0.21 -0.09
O -0.23 -0.99 1.01
C 0.01 -2.29 0.65
Si -0.20 1.62 0.07
C 0.25 2.39 -1.57
C -1.98 2.03 0.50
C 0.90 2.29 1.42
H 0.66 -3.28 -1.15
H 0.69 -0.68 -2.11
H -0.14 -3.06 1.39
H 0.12 3.47 -1.54
H 1.29 2.18 -1.83
H -0.38 2.00 -2.37
H -2.11 3.10 0.63
H -2.66 1.69 -0.28
H -2.27 1.53 1.43
H 0.75 3.36 1.56
H 0.69 1.79 2.37
H 1.95 2.12 1.19
N 0.16 -5.43 1.22
N 0.50 -5.53 0.10
N 0.85 -5.63 -1.03

24
transition state, 35.0 kcal/mol above the reactant
C -0.27 -2.69 -0.86
C -0.17 -1.32 -1.26
C -0.33 -0.53 -0.16
O -0.63 -1.31 0.95
C -0.47 -2.66 0.57
Si -0.16 1.28 0.08
C 0.47 2.04 -1.51
C -1.81 2.08 0.51
C 1.02 1.65 1.49
H -0.50 -3.52 -1.51
H 0.07 -0.96 -2.25
H -1.20 -3.29 1.07
H 0.55 3.12 -1.42
H 1.46 1.64 -1.76
H -0.20 1.81 -2.34
H -1.69 3.15 0.71
H -2.52 1.96 -0.30
H -2.23 1.62 1.40
H 1.09 2.72 1.69
H 0.68 1.15 2.39
H 2.02 1.27 1.26
N 0.95 -3.24 1.37
N 1.75 -3.45 0.44
N 1.83 -3.41 -0.75

24
product, 10.6 kcal/mol relative to the reactant
C 0.05 -2.76 -0.80
C 0.09 -1.31 -1.19
C -0.16 -0.55 -0.11
O -0.46 -1.25 1.02
C -0.37 -2.71 0.68
Si -0.13 1.30 0.06
C 0.40 2.07 -1.56
C -1.83 1.93 0.53
C 1.07 1.77 1.42
H -0.60 -3.36 -1.44
H 0.38 -0.94 -2.16
H -1.36 -3.08 0.94
H 0.44 3.16 -1.48
H 1.39 1.71 -1.85
H -0.29 1.81 -2.36
H -1.81 3.01 0.72
H -2.55 1.74 -0.27
H -2.18 1.43 1.43
H 1.09 2.85 1.58
H 0.77 1.29 2.35
H 2.08 1.44 1.18
N 0.68 -3.38 1.38
N 1.62 -3.67 0.49
N 1.39 -3.39 -0.75

Changing bonds at start, saddle and product (Å; atoms numbered as listed): C1–N24 3.32, 2.22, 1.48; C5–N22 3.19, 1.73, 1.43


CC(=O)c1ccco1.[Br-] → CC(=O)/C([O-])=C/C=C/Br

15
reactant, positions in Å
C 0.49 -1.49 -1.43
C 0.21 -0.12 -1.67
C -0.07 0.43 -0.45
O 0.04 -0.53 0.53
C 0.37 -1.69 -0.08
C -0.42 1.78 -0.04
C -0.64 2.01 1.43
O -0.53 2.68 -0.86
H 0.75 -2.25 -2.14
H 0.20 0.41 -2.60
H 0.51 -2.57 0.54
H -0.89 3.06 1.59
H 0.26 1.75 1.99
H -1.43 1.36 1.80
Br 0.98 -4.87 1.32

15
transition state, 50.7 kcal/mol above the reactant
C 0.51 -1.74 -1.11
C 0.22 -0.36 -1.36
C -0.06 0.30 -0.19
O -0.02 -0.39 0.90
C 0.48 -2.23 0.14
C -0.40 1.75 -0.13
C -0.68 2.29 1.25
O -0.45 2.46 -1.12
H 0.75 -2.42 -1.92
H 0.23 0.09 -2.34
H 0.43 -2.45 1.17
H -0.91 3.35 1.19
H 0.19 2.12 1.89
H -1.50 1.73 1.70
Br 1.04 -4.53 -0.17

15
product, 30.9 kcal/mol relative to the reactant
C 0.54 -1.84 -1.18
C 0.22 -0.45 -1.13
C -0.07 0.22 0.06
O -0.09 -0.26 1.23
C 0.61 -2.68 -0.12
C -0.39 1.70 -0.07
C -0.70 2.40 1.24
O -0.42 2.32 -1.12
H 0.74 -2.27 -2.16
H 0.19 0.11 -2.05
H 0.44 -2.40 0.91
H -0.92 3.44 1.04
H 0.15 2.29 1.92
H -1.54 1.90 1.72
Br 1.06 -4.52 -0.38

Changing bonds at start, saddle and product (Å; atoms numbered as listed): O4–C5 1.35, 2.05, 2.86; C5–Br15 3.53, 2.39, 1.92


OC1PC(F)=C1Cl → O/C=C(\Cl)C(F)=P (ring opening)

10
reactant, positions in Å
O 0.52 1.21 1.50
C 0.47 0.10 0.66
P -1.15 -0.92 0.62
C -0.75 -0.42 -1.09
F -1.33 -0.68 -2.25
C 0.31 0.35 -0.81
Cl 1.26 1.37 -1.80
H -0.20 1.81 1.27
H 1.34 -0.52 0.90
H -0.60 -2.23 0.60

10
transition state, 16.2 kcal/mol above the reactant
O -0.69 -2.01 0.68
C 0.05 -1.02 0.17
P -0.54 0.53 -1.66
C 0.16 1.23 -0.21
F 0.58 2.47 -0.01
C 0.11 0.27 0.76
Cl -0.08 0.51 2.46
H -1.33 -1.64 1.31
H 0.84 -1.39 -0.46
H 0.41 1.03 -2.61

10
product, -2.9 kcal/mol relative to the reactant
O -0.30 -2.18 1.27
C -0.02 -1.25 0.35
P -0.45 0.88 -2.09
C 0.13 1.05 -0.51
F 0.85 2.11 -0.10
C -0.11 0.08 0.53
Cl -0.57 0.67 2.10
H -0.60 -1.73 2.07
H 0.31 -1.65 -0.60
H 0.27 2.00 -2.59

Bond lengths, start to saddle to product (Å; atoms in order): C2–P3 1.92, 2.47, 3.26